Lowest calculated barriers found (gas phase, no zero-point energy; reactants and products apart; closed-shell steps only)

NC/C=C\CCP

| product | barrier (kcal/mol) | reaction energy (kcal/mol) |
|---|---|---|
| C/C=C\CN.C=P | 76.0 ± 2.1 | +23.7 ± 0.5 |
| NCC1CCCP1 | 78.7 ± 0.5 | -22.3 ± 0.5 |

C=NOCO.OSC1=CC1

| product | barrier (kcal/mol) | reaction energy (kcal/mol) |
|---|---|---|
| C=NOCO[C@@H]1C[C@H]1SO | 42.7 ± 0.7 | -38.3 ± 0.7 |

COC[C@@H]1C[C@@H]1F

| product | barrier (kcal/mol) | reaction energy (kcal/mol) |
|---|---|---|
| CO/C=C/C(C)F | 66.8 ± 2.1 | -16.7 ± 0.5 |

O=C1OCCC2SN12

| product | barrier (kcal/mol) | reaction energy (kcal/mol) |
|---|---|---|
| O=C1N=C(S)CCO1 | 44.4 ± 2.1 | -23.3 ± 0.6 |
| OC1=NSC=CCO1 | 72.9 ± 0.6 | +2.8 ± 0.6 |
| C=CC1SN1C(=O)O | 73.5 ± 0.6 | +2.4 ± 0.6 |

C#CCCNN(C)CC(=C)C

| product | barrier (kcal/mol) | reaction energy (kcal/mol) |
|---|---|---|
| C#CCC=N.C=C(C)CNC | 69.3 ± 0.8 | -3.4 ± 0.8 |
| C#C[C@@H]1CNN(C)C[C@H](C)C1 | 93.1 ± 0.8 | -16.0 ± 0.8 |
| C=C(C)CN(C)N1CCC1=C | 93.3 ± 0.8 | -11.0 ± 0.8 |

ClC[C@@H]1C[C@H]1c1ccncc1

| product | barrier (kcal/mol) | reaction energy (kcal/mol) |
|---|---|---|
| C=C(CCCl)c1ccncc1 | 72.8 ± 2.1 | -6.3 ± 0.8 |
| Cl/C=C\C/C=C1\C=CN=CC1 | 74.7 ± 0.8 | +26.0 ± 0.8 |
| CC(/C=C/Cl)c1ccncc1 | 81.0 ± 2.1 | -3.6 ± 0.8 |
| ClC[C@@H]1C[C@H]1C1=C=CN=CC1 | 113.3 ± 0.8 | +75.0 ± 0.8 |

N#CCC[C@@H](N)[C@H]1CO1

| product | barrier (kcal/mol) | reaction energy (kcal/mol) |
|---|---|---|
| N#CCCC(N)CC=O | 63.3 ± 2.1 | -21.9 ± 0.6 |
| CC(=O)C(N)CCC#N | 65.3 ± 2.1 | -27.4 ± 0.6 |

NC1=C(F)NNC(N)(F)O1

| product | barrier (kcal/mol) | reaction energy (kcal/mol) |
|---|---|---|
| N=C(F)C(N)=O.N=C(N)F | 29.3 ± 0.7 | -33.0 ± 0.7 |
| NC(=O)C(F)N/N=C(/N)F | 47.3 ± 0.7 | -20.0 ± 0.7 |
| N=C(F)NNC(F)C(N)=O | 58.6 ± 0.7 | -20.3 ± 0.7 |

C/C=C(/Br)CF.CCB(O)CC

| product | barrier (kcal/mol) | reaction energy (kcal/mol) |
|---|---|---|
| CCB(CC)OC(Br)(CC)CF | 55.3 ± 0.8 | -15.5 ± 0.8 |
| CCB(O)CC[C@@H](C)[C@@H](Br)CF | 87.8 ± 0.9 | -25.5 ± 0.8 |

NC(=O)[C@@H]1C[C@@H]1Cl

| product | barrier (kcal/mol) | reaction energy (kcal/mol) |
|---|---|---|
| N=C(O)[C@@H]1C[C@@H]1Cl | 46.2 ± 0.5 | +12.3 ± 0.5 |
| NC1=CC(Cl)CO1 | 54.7 ± 0.5 | +2.5 ± 0.5 |
| N/C(O)=C1/CC1Cl | 64.4 ± 0.5 | +31.1 ± 0.5 |
| Cl.NC(=O)C1C=C1 | 64.7 ± 0.5 | +39.8 ± 0.5 |
| ClC1CC1.N=C=O | 82.7 ± 0.5 | +16.3 ± 0.5 |

CC[C@@H]1C[C@@H]1c1cccs1

| product | barrier (kcal/mol) | reaction energy (kcal/mol) |
|---|---|---|
| C/C=C\C/C=C1\CC=CS1 | 46.9 ± 0.7 | +14.3 ± 0.7 |

CCCC(O)CCN

| product | barrier (kcal/mol) | reaction energy (kcal/mol) |
|---|---|---|
| C=CC(O)CCC.N | 71.3 ± 0.6 | +15.8 ± 0.6 |
| CCC/C=C\CN.O | 72.1 ± 0.6 | +15.6 ± 0.6 |
| CC/C=C/CCN.O | 72.5 ± 0.6 | +13.4 ± 0.6 |
| CCCC=O.CCN | 90.4 ± 0.6 | +14.2 ± 0.6 |
| CCC.NCCC=O | 90.9 ± 0.6 | +13.0 ± 0.6 |
| C=N.CCCC(C)O | 109.1 ± 0.6 | +22.4 ± 0.6 |